Calculated relative energies of isomers, kcal/mol (gas phase, no zero-point energy; best shapes found; from a machine-learned potential)

O=C(/C=C\O)Cc1ccncc1  0
O=C/C=C(\O)Cc1ccncc1  1 ± 1
O/C=C\C(O)=C/c1ccncc1  16 ± 1
O=C[C@H]1C(=O)C[C@@H]2C=CN=C[C@H]21  25 ± 1

N=CNCC(F)Cl  0
N=CC(F)(Cl)CN  8 ± 1
N[C@]1(F)NC[C@H]1Cl  8 ± 1
N[C@H]1NC[C@]1(F)Cl  16 ± 1
N[C@H](Cl)[C@@]1(F)CN1  19 ± 1

NCC(=O)/C=C(\O)C=O  0
NC/C(O)=C/C(=O)C=O  1 ± 1
NCC(=O)CC(=O)C=O  5 ± 1
NCC(=O)/C=C1\OC1O  36 ± 1
NCC(=O)[C@H]1C(=O)[C@H]1O  37 ± 1
[NH2+]=CC(=O)C/C(O)=C\[O-]  47 ± 2

CC(=O)C(=O)/C=C(/C)O  0
CC(=O)/C=C(\O)C(C)=O  0
C=C(O)/C=C(\O)C(C)=O  12 ± 1
CC(=O)C(O)=C=C(C)O  31 ± 1